Lowest calculated barriers found (electronic energies, gas phase; products apart; closed-shell steps only; from a machine-learned potential, ±0.6 kcal/mol)

reactant: CCC1CCCP1Cl
product: CCC1=PCCC1.Cl
barrier: 56.8 kcal/mol
reaction energy: 34.1 kcal/mol

reactant: CCC1CCCP1Cl
product: CCC1CCC=P1.Cl
barrier: 57.9 kcal/mol
reaction energy: 37.0 kcal/mol

reactant: CCC1CCCP1Cl
product: C/C=C\CCCPCl
barrier: 59.9 kcal/mol
reaction energy: 24.9 kcal/mol

reactant: CCC1CCCP1Cl
product: CCC/C(CC)=P\Cl
barrier: 92.3 kcal/mol
reaction energy: 17.4 kcal/mol